Calculated barriers (electronic energies, gas phase; closed-shell steps only; from a machine-learned potential, ±2 kJ/mol)

C=C=C1OCC1C=N

| product | barrier (kJ/mol) |
|---|---|
| C1#COC/C=C\NC1 | 231 |
| CC#COCC=C=N | 273 |

COC/C=C(C)/C=N/C(=O)S

| product | barrier (kJ/mol) |
|---|---|
| COC/C=C(C)/C=[NH+]/C(=O)[S-] | 131 |

C=C/C=N/SCOC

| product | barrier (kJ/mol) |
|---|---|
| COCSN1C=CC1 | 183 |
| C=CC=N.COC=S | 257 |
| C=C=CNSCOC | 306 |
| C=C/C=N/SC.C=O | 334 |